Easiest reactions found, calculated (gas phase, electronic energies; products apart; from a machine-learned potential)

F[C@H]1C[C@@]2([C@H](S)Cl)S[C@@H]12

| product | barrier (kcal/mol) | reaction energy (kcal/mol) | kind |
|---|---|---|---|
| Cl.F[C@H]1C[C@@]2(C=S)S[C@@H]12 | 42.8 ± 0.6 | 13.0 ± 0.6 | loss of hydrogen chloride |
| F[C@H]1CC([C@H](S)Cl)=C1S | 55.1 ± 2.1 | 1.5 ± 0.6 |  |
| C=C(S/C=C/F)C(S)Cl | 58.5 ± 2.1 | 4.3 ± 0.6 |  |
| F[C@H]1C=C([C@H](S)Cl)[C@H]1S | 63.8 ± 0.7 | 4.8 ± 0.6 |  |
| F[C@H]1C/C(=C(\S)Cl)[C@H]1S | 65.5 ± 0.7 | 1.1 ± 0.6 |  |
| F.S[C@H](Cl)[C@@]12C=C[C@@H]1S2 | 79.0 ± 0.6 | 28.2 ± 0.6 | loss of hydrogen fluoride |

O=C(O)/C=C/OC(F)(F)F

| product | barrier (kcal/mol) | reaction energy (kcal/mol) | kind |
|---|---|---|---|
| OC1=CC(OC(F)(F)F)O1 | 52.3 ± 0.7 | 38.1 ± 0.7 | ring closure (ring of 4) |
| O=C=CC(O)OC(F)(F)F | 62.6 ± 0.7 | 21.1 ± 0.7 | [1,3] shift of a group |
| C=COC(F)(F)F.O=C=O | 70.3 ± 0.7 | -3.3 ± 0.7 | loss of carbon dioxide |
| OC(O)=C=COC(F)(F)F | 74.0 ± 0.7 | 43.9 ± 0.7 | [1,3] hydrogen shift |
| O.O=C=C=COC(F)(F)F | 82.4 ± 0.7 | 51.4 ± 0.7 | loss of water |